[R]C(C=C)OC#N ([3,3] sigmatropic shift): computed barriers against R (gas phase, electronic energies; lowest routes found; machine-learned potential)

R = allyl: C=CCC(C=C)OC#N → C=CC/C=C/CN=C=O

| R | barrier (kcal/mol) | reaction energy (kcal/mol) |
|---|---|---|
| amino | 9.1 ± 0.6 | -21.5 ± 0.5 |
| acetamido | 11.2 ± 0.7 | -25.9 ± 0.7 |
| 2-thienyl | 12.4 ± 0.8 | -29.2 ± 0.8 |
| 2-furyl | 12.7 ± 0.8 | -30.3 ± 0.8 |
| 4-aminophenyl | 13.0 ± 0.9 | -27.0 ± 0.9 |
| 4-methoxyphenyl | 13.7 ± 1.0 | -27.1 ± 1.0 |
| vinyl | 13.9 ± 0.6 | -29.3 ± 0.6 |
| isopropenyl | 14.0 ± 0.6 | -28.8 ± 0.6 |
| propynyl | 14.1 ± 0.6 | -30.2 ± 0.6 |
| 4-fluorophenyl | 14.3 ± 0.9 | -27.6 ± 0.9 |
| phenyl | 14.4 ± 0.8 | -27.6 ± 0.8 |
| ethynyl | 14.7 ± 0.6 | -31.4 ± 0.6 |
| 4-cyanophenyl | 14.7 ± 1.0 | -28.9 ± 1.0 |
| 4-(trifluoromethyl)phenyl | 14.8 ± 1.1 | -28.3 ± 1.1 |
| hydroxy | 15.0 ± 0.5 | -22.4 ± 0.5 |
| mercapto | 15.0 ± 0.5 | -26.2 ± 0.5 |
| silyl | 15.2 ± 0.5 | -30.2 ± 0.5 |
| 4-pyridyl | 15.2 ± 0.8 | -28.6 ± 0.8 |
| cyano | 15.7 ± 0.6 | -34.7 ± 0.6 |
| methoxycarbonyl | 16.0 ± 0.7 | -31.8 ± 0.7 |
| carboxy | 16.1 ± 0.6 | -31.5 ± 0.6 |
| formyl | 16.6 ± 0.6 | -31.5 ± 0.6 |
| oxiranyl | 16.8 ± 0.7 | -25.8 ± 0.6 |
| carbamoyl | 17.0 ± 0.6 | -28.9 ± 0.6 |
| tert-butyl | 17.2 ± 0.7 | -23.6 ± 0.7 |
| chloromethyl | 17.4 ± 0.6 | -25.4 ± 0.6 |
| cyanomethyl | 17.7 ± 0.6 | -26.6 ± 0.6 |
| methyl | 17.7 ± 0.5 | -23.4 ± 0.5 |
| isopropyl | 17.7 ± 0.6 | -23.0 ± 0.6 |
| allyl | 17.8 ± 0.6 | -23.6 ± 0.6 |
| ethyl | 17.8 ± 0.6 | -23.2 ± 0.6 |
| carboxymethyl | 17.9 ± 0.7 | -24.1 ± 0.7 |
| aminomethyl | 17.9 ± 0.6 | -22.7 ± 0.6 |
| methylsulfonyl | 18.0 ± 0.7 | -30.4 ± 0.7 |
| dihydroxyboryl | 18.0 ± 0.6 | -25.5 ± 0.6 |
| cyclobutyl | 18.1 ± 0.7 | -23.0 ± 0.7 |
| fluoromethyl | 18.1 ± 0.6 | -25.8 ± 0.6 |
| methylsulfinyl | 18.3 ± 0.6 | -30.3 ± 0.6 |
| benzyl | 18.3 ± 0.9 | -23.6 ± 0.9 |
| cyclopropyl | 18.4 ± 0.6 | -23.6 ± 0.6 |
| chloro | 18.5 ± 0.5 | -26.4 ± 0.5 |
| methoxymethyl | 18.8 ± 0.6 | -24.4 ± 0.6 |
| H | 19.0 ± 0.4 | -25.4 ± 0.4 |
| difluoromethyl | 19.1 ± 0.6 | -27.6 ± 0.6 |
| 2-oxopropyl | 19.1 ± 0.7 | -23.1 ± 0.7 |
| bromo | 19.3 ± 0.5 | -26.2 ± 0.5 |
| trifluoromethyl | 19.4 ± 0.7 | -29.2 ± 0.7 |
| 2-hydroxyethyl | 19.7 ± 0.6 | -22.6 ± 0.6 |
| fluoro | 20.8 ± 0.5 | -21.2 ± 0.5 |